Isomers by computed energy, kcal/mol (gas phase, electronic energies; best shapes found; machine-learned potential)

CCCC(Br)COC < CCCC(CBr)OC < CCC(CBr)COC
0.0, 0.2 ± 0.6, 1.0 ± 0.6

COC1(Cl)CCCCC1 < CO[C@]1(Cl)CC[C@H](C)C1 < C=CCC(Cl)(CC)OC
0.0, 5.1 ± 0.6, 22.2 ± 0.6

CC[C@]1(O)CCS[C@H]1C=O < CCC1(O)CCS/C1=C/O < CCC(=O)CCS/C=C/O < CC/C(O)=C\CS/C=C\O < CCC(O)(/C=C\O)CC=S
0.0, 7.6 ± 0.7, 13.6 ± 0.7, 21.3 ± 0.7, 25.4 ± 0.7

CC(=O)NC(C)Br < CC(=O)NCCBr < C/C(O)=N\CCBr
0.0, 1.8 ± 0.5, 15.4 ± 0.5

COC(=O)C(Br)CCF < COC(CCF)C(=O)Br < CO/C(O)=C(\Br)CCF
0.0, 16.5 ± 0.6, 26.1 ± 0.6

CCCC(Br)CCO < CCCC(CO)CBr < CCC(CBr)CCO
0.0, 1.9 ± 0.6, 3.5 ± 0.6

CC(=C=O)CC(F)=C=S < CC1=C(O)C1C(F)=C=S < C[C@]12C(=[OH+])[C@H]1C(F)=C2[S-] < C=C1C(=[OH+])C1/C(F)=C/[S-] < CC1=CC1(O)SC#CF
0.0, 35.6 ± 0.6, 44.5 ± 0.6, 55.1 ± 2.1, 57.0 ± 0.6

C=C(C)C(C)Br < CC(Br)C1CC1 < C[C@H]1C[C@@H]1CBr
0.0, 7.6 ± 0.4, 8.5 ± 0.4

CC(Br)CC(F)F < FC(F)CCCBr < CCC(Br)C(F)F < C[C@H](Br)[C@H](F)CF
0.0, 0.5 ± 0.5, 1.6 ± 0.5, 8.7 ± 0.5

C[BH2-][NH+](CC=O)C(C)=O < C[BH2-]/[N+](=C/CO)C(C)=O < C[BH2-]/[N+](=C(/C)O)C1CO1 < C[BH2-][NH+](C(C)=O)C1CO1
0.0, 9.7 ± 0.6, 16.4 ± 0.6, 23.6 ± 0.6